[R]C1CO1 with methoxide (hydrogen transfer between molecules): calculated barriers against R (gas phase, no zero-point energy; relative to the pair in contact; products in contact; lowest routes found)

R = ethynyl: C#CC1CO1.C[O-] → CO.[CH-]=C=C1CO1

| R | barrier (kcal/mol) | reaction energy (kcal/mol) |
|---|---|---|
| ethynyl | 2.4 ± 0.3 | 0.9 ± 0.3 |
| acetyl | 4.8 ± 0.3 | 0.8 ± 0.3 |
| isopropenyl | 7.4 ± 0.3 | 7.0 ± 0.3 |
| methoxy | 9.3 ± 0.3 | 9.0 ± 0.3 |
| 2-thienyl | 9.5 ± 0.7 | 8.2 ± 0.7 |
| methoxymethyl | 11.3 ± 0.3 | 11.0 ± 0.3 |